Isomers, calculated energies in kcal/mol (electronic energies, gas phase; best shapes found; machine-learned potential, ±0.6 kcal/mol)

CC1=CSC(O)CC1  0.0
CC/C(C)=C\SC=O  6.3
C/C(=C/S)CCC=O  13.0
CC(C=S)CCC=O  13.8
C/C(C=S)=C/CCO  19.6
C/C(=C/S)C/C=C/O  21.2
CC(C=S)C/C=C/O  22.7
C[C@@]1(C=S)CC[C@H]1O  23.8
C[C@@H]1[C]S[C@H](O)CC1  49.1